Retro-[4+2] cycloaddition: 12 computed examples (gas phase, no zero-point energy; products apart; closed-shell steps only)

(barrier, reaction energy; kcal/mol)
- CC1=NNC=NC1O → CC#N.N=C/N=C/O: 39.4 ± 0.6, -0.4 ± 0.6
- BCSC1=CN(P)CCC1 → BCSC(=C)/C=N/P.C=C: 63.0 ± 0.7, 41.7 ± 0.7
- CC1=NCCC(=C(C)C)S1 → C=C=C(C)C.C=NC(C)=S: 72.5 ± 0.7, 57.2 ± 0.7
- CC1CN(CBr)C=C=C1N → C#C/C(N)=C/C.C=NCBr: 47.2 ± 0.7, 22.7 ± 0.7
- C[C@H]1O[C@@H]2C=N[C@H]1C2 → C1=CN=CC1.CC=O: 36.9 ± 0.6, 11.8 ± 0.6
- CC1CCSC=N1 → C/C=N\C=S.C=C: 58.6 ± 0.5, 43.5 ± 0.5
- C#CN1C=CC(C)CC1 → C#C/N=C/C=C\C.C=C: 61.0 ± 0.7, 36.6 ± 0.7
- C=C1NCSCO1 → C=C=[NH+]C[S-].C=O: 61.8 ± 0.5, 70.3 ± 0.5
- OC1NCCC2=C1C2 → C=C1C/C1=C\O.C=N: 40.3 ± 0.6, 19.7 ± 0.6
- C[C@H]1CN=C(Cl)[C@@H](Br)N1N → C/C=N/N.C=N/C(Cl)=C/Br: 60.0 ± 0.7, 37.5 ± 0.7
- C[C@H]1OC=NO[C@H]1P → C/C=C\P.O=CN=O: 62.3 ± 0.6, 41.3 ± 2.1
- CC1=NN(O)COC1=S → C=O.CC(=C=S)/N=N/O: 53.6 ± 0.6, 32.1 ± 0.6